Computed reactant, transition state and product (gas phase, electronic energies; machine-learned potential, ±0.03 eV)

N[C@@]1(N[C@H](Br)CS)CN1 → N=C(CN)NC(Br)CS

19
reactant, positions in Å
N -0.230 -0.821 -1.986
C -0.717 0.121 -1.035
N 0.274 0.464 -0.054
C 1.076 -0.537 0.463
Br -0.000 -2.054 1.392
C 2.070 -0.030 1.485
S 1.336 0.934 2.829
C -1.674 1.173 -1.394
N -2.116 -0.005 -0.603
H -0.702 -0.695 -2.868
H -0.446 -1.757 -1.663
H -0.067 1.089 0.667
H 1.548 -1.112 -0.325
H 2.641 -0.859 1.891
H 2.752 0.655 0.980
H 0.633 -0.082 3.343
H -2.078 1.218 -2.396
H -1.575 2.128 -0.894
H -2.207 0.237 0.378

19
transition state, 1.45 eV above the reactant
N -0.524 -0.929 -1.744
C -0.587 0.121 -0.935
N 0.267 0.305 0.073
C 1.222 -0.645 0.507
Br 0.380 -2.161 1.476
C 2.282 -0.009 1.390
S 1.626 0.974 2.758
C -1.666 1.101 -1.235
N -2.758 0.155 -1.258
H -1.479 -1.010 -2.142
H -0.119 -1.783 -1.394
H 0.067 1.065 0.709
H 1.690 -1.125 -0.348
H 2.955 -0.776 1.759
H 2.854 0.693 0.782
H 1.030 -0.046 3.390
H -1.436 1.655 -2.170
H -1.674 1.849 -0.424
H -3.611 0.633 -0.984

19
product, -0.93 eV relative to the reactant
N -0.832 -1.302 -1.343
C -0.733 -0.188 -0.740
N 0.290 0.213 0.112
C 1.351 -0.618 0.472
Br 0.786 -2.153 1.664
C 2.456 0.136 1.187
S 1.896 1.130 2.590
C -1.777 0.884 -0.939
N -2.956 0.395 -1.627
H -2.772 -0.554 -1.935
H -0.102 -1.959 -1.084
H 0.058 0.919 0.796
H 1.743 -1.148 -0.391
H 3.232 -0.555 1.502
H 2.886 0.851 0.485
H 1.476 0.094 3.328
H -1.297 1.710 -1.471
H -2.043 1.269 0.051
H -3.144 0.947 -2.449

Changing bonds at start, saddle and product (Å; atoms numbered as listed): N1–H10 1.01, 1.04, 2.16; C2–N9 1.47, 2.20, 2.46; N9–H10 2.76, 1.94, 1.01


CS(=O)(=O)CCCS(C)(=O)=O → C=S(=O)(O)CCCS(C)(=O)=O ([1,3] hydrogen shift)

23
reactant, positions in Å
C 0.866 -1.169 -0.025
C 0.162 -0.259 -1.028
C -0.845 0.708 -0.406
S 2.130 -0.371 0.934
C 3.436 -0.079 -0.223
O 2.609 -1.319 1.895
O 1.644 0.910 1.366
S -2.371 -0.130 -0.046
C -3.354 1.132 0.695
O -2.119 -1.140 0.943
O -2.977 -0.502 -1.293
H 1.356 -2.008 -0.519
H 0.175 -1.571 0.716
H -0.349 -0.882 -1.764
H 0.895 0.329 -1.581
H -0.466 1.143 0.517
H -1.102 1.499 -1.109
H 3.789 -1.029 -0.614
H 3.094 0.579 -1.017
H 4.223 0.407 0.350
H -3.492 1.944 -0.014
H -2.872 1.471 1.606
H -4.310 0.665 0.923

23
transition state, 2.70 eV above the reactant
C 0.896 -1.100 -0.061
C 0.115 -0.286 -1.090
C -0.917 0.670 -0.489
S 2.169 -0.132 0.710
C 3.565 0.169 -0.198
O 2.866 -1.129 1.632
O 1.587 1.025 1.326
S -2.382 -0.222 -0.024
C -3.406 1.023 0.694
O -2.035 -1.164 1.005
O -3.013 -0.693 -1.223
H 1.413 -1.939 -0.524
H 0.258 -1.473 0.739
H -0.390 -0.976 -1.766
H 0.811 0.295 -1.698
H -0.532 1.179 0.392
H -1.237 1.402 -1.229
H 3.724 -0.606 -0.945
H 3.650 1.184 -0.566
H 3.834 -0.636 1.116
H -3.622 1.783 -0.050
H -2.905 1.439 1.563
H -4.320 0.514 0.991

23
product, 1.97 eV relative to the reactant
C 0.924 -1.089 -0.127
C 0.086 -0.282 -1.112
C -0.925 0.663 -0.462
S 2.254 -0.078 0.511
C 3.464 0.317 -0.464
O 2.799 -1.233 1.472
O 1.655 1.024 1.214
S -2.372 -0.235 0.045
C -3.383 1.012 0.779
O -1.999 -1.169 1.072
O -3.034 -0.716 -1.134
H 1.409 -1.928 -0.622
H 0.342 -1.454 0.717
H -0.443 -0.969 -1.773
H 0.753 0.307 -1.746
H -0.509 1.160 0.411
H -1.273 1.404 -1.180
H 3.987 -0.476 -0.972
H 3.461 1.333 -0.815
H 3.695 -0.965 1.722
H -3.611 1.770 0.036
H -2.866 1.431 1.637
H -4.293 0.505 1.092

Bond lengths, start to saddle to product (Å; atoms in order): C5–H20 1.09, 1.56, 2.54; O6–H20 2.82, 1.20, 0.97